Computed reactions, easiest found (electronic energies, gas phase; reactants and products apart; closed-shell steps only; from a machine-learned potential)

{
 "reactant": "C#CONCO.CC1=NCOB1",
 "reactions_kcal_mol": [
  {
   "product": "C=C(ONCO)[BH-]1[O+]=CN=C1C",
   "reaction_energy": -35.0,
   "barrier": 27.6,
   "error": 0.8,
   "type": "addition"
  },
  {
   "product": "CC1=NC=[O+][BH-]1/C=C/ONCO",
   "reaction_energy": -32.9,
   "barrier": 27.9,
   "error": 0.8,
   "type": "addition"
  },
  {
   "product": "C#CONCO[BH-]1OC[NH+]=C1C",
   "reaction_energy": -13.5,
   "barrier": 37.6,
   "error": 0.8,
   "type": "addition"
  }
 ]
}

{
 "reactant": "CC1=C(NO)N(Cl)O1",
 "reactions_kcal_mol": [
  {
   "product": "CC(=O)/C(=N/Cl)NO",
   "reaction_energy": -66.5,
   "barrier": 8.1,
   "error": 0.6,
   "type": "ring opening"
  },
  {
   "product": "CC1(Cl)ON=C1NO",
   "reaction_energy": -34.8,
   "barrier": 29.9,
   "error": 2.1,
   "type": "[1,3] shift of a group"
  },
  {
   "product": "CC1(O)ON(Cl)C1=N",
   "reaction_energy": -52.1,
   "barrier": 32.7,
   "error": 0.6,
   "type": "[1,3] shift of a group"
  }
 ]
}

{
 "reactant": "F/C(Cl)=C(\\F)CS",
 "reactions_kcal_mol": [
  {
   "product": "C=C(F)C(F)(S)Cl",
   "reaction_energy": -2.8,
   "barrier": 59.5,
   "error": 2.1,
   "type": "[1,3] shift of a group"
  },
  {
   "product": "F[C@@H](Cl)[C@]1(F)CS1",
   "reaction_energy": -7.1,
   "barrier": 61.3,
   "error": 2.1
  },
  {
   "product": "F[C@]1(Cl)C[C@@]1(F)S",
   "reaction_energy": 8.9,
   "barrier": 72.4,
   "error": 2.2
  },
  {
   "product": "F.F/C(Cl)=C1/CS1",
   "reaction_energy": 15.1,
   "barrier": 73.4,
   "error": 0.5,
   "type": "loss of hydrogen fluoride"
  },
  {
   "product": "F.FC(Cl)=C=CS",
   "reaction_energy": 23.6,
   "barrier": 78.8,
   "error": 0.5,
   "type": "loss of hydrogen fluoride"
  }
 ]
}

{
 "reactant": "O=C=C=NCP1CC1",
 "reactions_kcal_mol": [
  {
   "product": "C=C.[O-]C1=PC[N+]#C1",
   "reaction_energy": 34.2,
   "barrier": 34.0,
   "error": 2.1,
   "type": "loss of ethylene"
  }
 ]
}

{
 "reactant": "COC(CF)/C(=N\\N)C(C)C",
 "reactions_kcal_mol": [
  {
   "product": "CC(C)/C(=C/CF)N=N.CO",
   "reaction_energy": 21.6,
   "barrier": 50.1,
   "error": 0.8,
   "type": "loss of methanol"
  },
  {
   "product": "CF.CO/C=C(/N=N)C(C)C",
   "reaction_energy": 26.9,
   "barrier": 68.5,
   "error": 0.8,
   "type": "loss of fluoromethane"
  },
  {
   "product": "CO[C@@H](CF)[C@@H](N=N)C(C)C",
   "reaction_energy": 9.4,
   "barrier": 76.3,
   "error": 0.8,
   "type": "[1,3] hydrogen shift"
  },
  {
   "product": "CC(C)C#[N+][NH-].COCCF",
   "reaction_energy": 47.2,
   "barrier": 83.7,
   "error": 0.8
  },
  {
   "product": "[CH2-][OH+]C(CF)/C(=N\\N)C(C)C",
   "reaction_energy": 79.5,
   "barrier": 93.6,
   "error": 0.8,
   "type": "[1,2] hydrogen shift"
  },
  {
   "product": "CO[C@@H](CF)[C@H](N=N)C(C)C",
   "reaction_energy": 9.6,
   "barrier": 96.2,
   "error": 0.8,
   "type": "[1,3] hydrogen shift"
  },
  {
   "product": "CF.CO/C=C(\\N=N)C(C)C",
   "reaction_energy": 30.2,
   "barrier": 97.6,
   "error": 0.8,
   "type": "loss of fluoromethane"
  }
 ]
}

{
 "reactant": "NCC1=CCS1.[C-]#[N+]CC=C=O",
 "reactions_kcal_mol": [
  {
   "product": "[C-]#[N+]CCC(=O)C1CS/C1=C/N",
   "reaction_energy": -38.2,
   "barrier": 32.0,
   "error": 2.2,
   "type": "addition"
  },
  {
   "product": "[CH]N(CC=C=O)C1(CN)C=CS1",
   "reaction_energy": 18.2,
   "barrier": 48.7,
   "error": 0.9,
   "type": "addition"
  }
 ]
}